Computed reactions, easiest found (gas phase, no zero-point energy; machine-learned potential, ±0.8 kcal/mol)

**C[Si]1(OC=O)CPC(=O)N1N**
  C[Si]1(O)CPC(=O)N1NC=O   activation energy 51.6 kcal/mol, energy change -8.1 kcal/mol
  C[Si@@]12CPC(=O)N1N[C@H](O)O2   activation energy 55.3 kcal/mol, energy change 15.5 kcal/mol
  C[Si]1(OC=O)CP=C([O-])[NH+]1N   activation energy 66.3 kcal/mol, energy change 30.9 kcal/mol  (hydrogen shift)
  C[Si](CP=C=O)(NN)OC=O   activation energy 66.9 kcal/mol, energy change 26.7 kcal/mol
  C[Si]12CP(OCO1)C(=O)N2N   activation energy 77.6 kcal/mol, energy change 1.4 kcal/mol